Ring opening: 14 computed examples (gas phase, electronic energies; machine-learned potential)

reaction energy, barrier in kcal/mol
- C=C(N)C1NS1 → C=C(N)/C=[NH+]\[S-]: -3.4 ± 0.4, 45.3 ± 2.0
- CCCC1(C=O)CN1 → C=[NH+]/C(=C/[O-])CCC: 7.8 ± 0.6, 36.5 ± 0.6
- CN(C)C1C(=O)C=C1O → CN(C)/C=C(\O)C=C=O: -0.3 ± 0.6, 28.5 ± 0.6
- C=C(CO)C(=C)/C(C)=C1/NS1 → C=C(CO)C(=C)C(C)=C=[NH+][S-]: 7.6 ± 0.8, 30.2 ± 0.8
- OCC1=NC(F)=NCC1 → C=N/C(F)=N\C(=C)CO: 29.0 ± 0.6, 45.3 ± 0.7
- CC1=CCC1(C)N=C=N → C=C/C(C)=C(\C)N=C=N: -10.2 ± 0.7, 34.9 ± 0.7
- CC1O/C(=N\C#N)N1S → C/C=[N+](S)\C([O-])=N\C#N: 2.9 ± 0.6, 34.8 ± 0.6
- N#CC(Br)=C=C1CS1 → C=[S+][C-]=C=C(Br)C#N: 31.0 ± 0.6, 43.4 ± 2.1
- C=C(F)[C@@H]1C=C(C)[C@@H]1N → C=C(F)/C=C\C(C)=C\N: -10.1 ± 0.6, 21.3 ± 0.6
- BC1=C(C(F)Cl)CC1 → BC(=C)C(=C)C(F)Cl: -5.4 ± 0.6, 32.7 ± 0.6
- FC(=S)C1=C2CC2S1 → FC(=S)C(=S)C1=CC1: -13.4 ± 0.6, 29.2 ± 2.1
- C[C@@H](SN)[C@]1(O)CN1 → [CH2-]/[NH+]=C(/O)C(C)SN: 25.6 ± 0.6, 46.4 ± 0.6
- C[C@@H](SN)[C@]1(O)CN1 → [CH2-]/[NH+]=C(\O)C(C)SN: 23.4 ± 0.6, 52.5 ± 0.6
- C/C(O)=C\[C@@H]1N[C@H]1C → C/C=[NH+]\[CH-]/C=C(\C)O: 15.9 ± 0.6, 46.8 ± 2.1